Calculated reactions, lowest barriers found (electronic energies, gas phase; products apart; from a machine-learned potential)

# C[C@@H]1[C@H](N)P2CN1C(=O)S2

| product | barrier (kcal/mol) | reaction energy (kcal/mol) | kind |
|---|---|---|---|
| C=CC(N)P1CN=C(O)S1 | 47.8 ± 0.7 | 10.5 ± 0.7 |  |
| C[C@@H]1[C@@H]2N[C@@]3(O)SP2CN13 | 63.3 ± 0.8 | 16.8 ± 0.7 |  |
| C[C@H]1N=CP(SC=O)[C@H]1N | 97.7 ± 0.8 | 11.5 ± 0.7 |  |

# CC(N)=C=C=NC1CN1

| product | barrier (kcal/mol) | reaction energy (kcal/mol) | kind |
|---|---|---|---|
| C=[NH+][CH-]N=C=C=C(C)N | 38.0 ± 0.6 | 14.7 ± 0.6 | ring opening |
| CC(N)=C=C/N=C\C=N | 48.0 ± 2.1 | -11.5 ± 0.6 |  |
| C/C(N)=C\[C]/N=C1\CN1 | 56.0 ± 0.6 | 22.2 ± 0.6 | [1,4] hydrogen shift |
| C1=NC1.CC(N)=C=C=N | 61.1 ± 0.6 | 29.9 ± 0.6 |  |
| C=NCN=C=C=C(C)N | 72.1 ± 0.6 | -7.2 ± 0.6 |  |